Computed reactant, transition state and product (electronic energies, gas phase; ±0.5 kcal/mol)

NCC1=CCC1=S → C=CC(=C=S)CN (ring opening)

14
reactant, positions in Å
N -1.2 -1.3 1.4
C -0.1 -1.4 0.4
C 0.1 -0.0 -0.2
C -0.5 1.2 -0.1
C 0.5 1.9 -1.0
C 1.2 0.5 -1.0
S 2.5 -0.1 -1.7
H -0.9 -0.8 2.2
H -1.4 -2.2 1.7
H -0.4 -2.1 -0.4
H 0.8 -1.8 0.8
H -1.4 1.5 0.3
H 0.2 2.2 -2.0
H 1.1 2.7 -0.6

14
transition state, 31.0 kcal/mol above the reactant
N -0.9 -1.0 1.7
C -0.1 -1.4 0.5
C 0.2 -0.1 -0.3
C -0.6 1.0 -0.6
C 0.3 2.0 -1.0
C 1.3 0.2 -1.0
S 2.5 -0.3 -1.9
H -0.4 -0.5 2.3
H -1.2 -1.9 2.2
H -0.7 -2.0 -0.1
H 0.8 -1.9 0.7
H -1.7 1.0 -0.7
H 0.1 2.7 -1.7
H 1.1 2.3 -0.3

14
product, 0.8 kcal/mol relative to the reactant
N -0.8 -1.0 1.7
C -0.2 -1.3 0.4
C 0.4 -0.1 -0.3
C -0.5 1.0 -0.6
C -0.1 2.1 -1.2
C 1.7 -0.2 -0.6
S 3.2 -0.2 -0.9
H -0.0 -0.7 2.3
H -1.3 -1.7 2.1
H -1.0 -1.7 -0.2
H 0.5 -2.2 0.4
H -1.5 0.9 -0.2
H -0.8 2.9 -1.4
H 0.9 2.3 -1.6

Bond lengths, start to saddle to product (Å; atoms in order): C5–C6 1.54, 2.08, 2.96